Isomers, calculated energies in kJ/mol (electronic energies, gas phase; best shapes found; ±2 kJ/mol)

| isomer | energy |
|---|---|
| O=NOCOB(O)O | 0 |
| O=[N+]([O-])COB(O)O | 17 |
| [O-]/[N+](O)=C\OB(O)O | 59 |
| [O-][N+]1(O)COB(O)O1 | 195 |